Computed reactant, transition state and product (gas phase, no zero-point energy; ±0.7 kcal/mol)

CP[C@H]1CCCS[C@@H](C)S1 → C/P=C/CCCSC(C)S

Reactant (Å):
C -3.393 0.679 -0.562
P -2.381 -0.592 -1.419
C -0.823 -0.588 -0.399
C 0.088 -1.709 -0.894
C 1.394 -1.923 -0.129
C 2.460 -0.852 -0.373
S 2.625 0.430 0.884
C 0.915 0.999 1.109
C 0.977 2.382 1.740
S -0.075 1.062 -0.405
H -2.832 1.579 -0.327
H -3.785 0.246 0.358
H -4.241 0.931 -1.198
H -1.879 0.223 -2.462
H -1.137 -0.794 0.630
H 0.322 -1.530 -1.947
H -0.493 -2.634 -0.858
H 1.199 -2.026 0.942
H 1.800 -2.883 -0.458
H 3.453 -1.302 -0.386
H 2.302 -0.375 -1.340
H 0.401 0.309 1.778
H 1.619 2.364 2.620
H 1.389 3.102 1.034
H -0.020 2.704 2.035

Transition state (Å), 65.6 kcal/mol above it:
C -3.583 0.446 -0.691
P -2.211 -0.385 -1.641
C -1.104 -0.840 -0.255
C -0.110 -1.934 -0.613
C 1.249 -1.900 0.092
C 2.222 -0.903 -0.558
S 2.746 0.513 0.439
C 1.196 1.149 1.076
C 1.305 2.636 1.360
S -0.338 0.856 -0.031
H -3.243 1.273 -0.069
H -4.116 -0.273 -0.068
H -4.292 0.845 -1.417
H -0.364 1.006 -1.427
H -1.598 -1.019 0.701
H 0.053 -1.919 -1.693
H -0.618 -2.875 -0.396
H 1.126 -1.687 1.155
H 1.687 -2.897 0.032
H 3.168 -1.387 -0.801
H 1.808 -0.526 -1.494
H 0.889 0.601 1.971
H 2.133 2.833 2.042
H 1.490 3.188 0.440
H 0.387 3.005 1.816

Product (Å), at +15.3 kcal/mol:
C -3.714 -0.340 -1.616
P -2.210 -1.291 -2.092
C -1.529 -1.675 -0.620
C -0.240 -2.426 -0.475
C 0.846 -1.579 0.202
C 1.331 -0.456 -0.699
S 2.492 0.680 0.085
C 1.404 1.571 1.226
C 2.267 2.537 2.023
S -0.000 2.398 0.424
H -3.637 0.672 -2.014
H -3.845 -0.287 -0.536
H -4.595 -0.801 -2.063
H 0.741 3.161 -0.388
H -1.999 -1.357 0.309
H 0.112 -2.762 -1.453
H -0.414 -3.320 0.129
H 0.442 -1.166 1.130
H 1.692 -2.209 0.479
H 1.872 -0.861 -1.555
H 0.496 0.130 -1.083
H 0.932 0.856 1.900
H 3.067 1.998 2.530
H 2.714 3.278 1.362
H 1.659 3.055 2.761

Changing bonds at start, saddle and product (Å; atoms numbered as listed): P2-H14 1.42, 2.32, 5.61; C3-S10 1.81, 1.88, 4.47; S10-H14 2.86, 1.40, 1.34